Retro-[2+2] cycloaddition: 6 computed examples (gas phase, no zero-point energy; products apart; closed-shell steps only; ±0.5 kcal/mol)

reaction energy in kcal/mol
- CC1(C)CC(N)O1 → C=CN.CC(C)=O: 8
- OC1(F)NCO1 → C=O.N=C(O)F: 7
- CO[C@@H]1C[C@@H](S)O1 → C=CS.COC=O: -6
- CCC1(N)CCC1=N → C=C.CCC(N)=C=N: 37
- C[C@@H]1OC[C@@]12NC(=O)[C@H]2O → C=C1NC(=O)C1O.CC=O: 4
- FC1=C(Br)CO1 → C=O.FC#CBr: 44